Lowest calculated barriers found (gas phase, no zero-point energy; products apart; from a machine-learned potential, ±0.5 kcal/mol)

# CC(Cl)(Cl)B1CN1

| product | barrier (kcal/mol) | reaction energy (kcal/mol) |
|---|---|---|
| CC1(Cl)CNB1Cl | 18.5 | -52.5 |
| CC(Cl)(Cl)[BH-]1C=[NH+]1 | 53.7 | 12.7 |
| C=C(Cl)B1CN1.Cl | 54.4 | 13.5 |
| CNB1CC1(Cl)Cl | 59.2 | -5.4 |
| ClC1(Cl)C[B-]12C[NH2+]2 | 60.4 | 14.4 |